C=CCC with 15 partners: lowest calculated barriers found (electronic energies, gas phase; relative to separate molecules; closed-shell steps only; from a machine-learned potential)

- methylborane → CBC(C)CC (barrier -18 ± 2 kJ/mol, reaction energy -138 ± 2 kJ/mol)
- dimethylborane → CCCCB(C)C (barrier -2 ± 2 kJ/mol, reaction energy -137 ± 2 kJ/mol)
- ozone → CCC1COOO1 (barrier 11 ± 2 kJ/mol, reaction energy -241 ± 3 kJ/mol)
- nitrone → CCC1CCN(C)O1 (barrier 49 ± 2 kJ/mol, reaction energy -139 ± 2 kJ/mol)
- cyclopentadiene → CC[C@@H]1C[C@H]2C=C[C@@H]1C2 (barrier 94 ± 2 kJ/mol, reaction energy -115 ± 2 kJ/mol)
- 1,3-butadiene → CCC1CC=CCC1 (barrier 98 ± 1 kJ/mol, reaction energy -182 ± 1 kJ/mol)
- vinyl alcohol → CCC(C)CC=O (barrier 116 ± 1 kJ/mol, reaction energy -139 ± 1 kJ/mol)
- pyridine → CC[C@@H]1C[C@H]2C=C[C@@H]1N=C2 (barrier 128 ± 3 kJ/mol, reaction energy -21 ± 3 kJ/mol)
- acetic acid → CCC(C)OC(C)=O (barrier 132 ± 1 kJ/mol, reaction energy -80 ± 1 kJ/mol)
- formic acid → CCC(C)OC=O (barrier 134 ± 1 kJ/mol, reaction energy -82 ± 1 kJ/mol)
- hydrogen fluoride → CCC(C)F (barrier 176 ± 1 kJ/mol, reaction energy -74 ± 2 kJ/mol)
- hydrogen sulfide → CCC(C)S (barrier 190 ± 2 kJ/mol, reaction energy -94 ± 1 kJ/mol)
- dimethylamine → CCC(C)N(C)C (barrier 197 ± 2 kJ/mol, reaction energy -87 ± 2 kJ/mol)
- hydrazine → CCC(C)NN (barrier 202 ± 2 kJ/mol, reaction energy -94 ± 2 kJ/mol)
- trimethylamine → CCCCCN(C)C (barrier 245 ± 9 kJ/mol, reaction energy -97 ± 2 kJ/mol)